[3+2] cycloaddition, calculated (gas phase, electronic energies; relative to separate molecules; machine-learned potential, ±0.8 kcal/mol)

reaction energy, barrier in kcal/mol
C=[O+][O-].CP(C)/C=C/CCl → CP(C)[C@@H]1OOC[C@H]1CCl: -64.8, -1.2
ClC/C=C/c1cccs1.O=[O+][O-] → ClC/C=C/[C@@]12OOO[C@@H]1C=CS2: -33.9, 9.4
C=CC/C=C\CCl.C=[N+](C)[O-] → C=CC[C@@H]1CN(C)O[C@@H]1CCl: -30.2, 13.2
C#CC/C=C/CCl.C=[N+](C)[O-] → CN1CC=C(C/C=C/CCl)O1: -47.4, 13.7
C#C/C=C\CCl.CN=[N+]=[N-] → C#C[C@@H]1N=NN(C)[C@@H]1CCl: -23.0, 20.3